Addition, calculated (gas phase, no zero-point energy; relative to separate molecules; closed-shell steps only; machine-learned potential)

(reaction energy; kcal/mol)
- BC.C/C=C/C1CCC1 → CBC(CC)C1CCC1: -30.5 ± 0.6
- C/C=C/CO.CBC → CCC(CO)B(C)C: -30.6 ± 0.6
- C/C=C/C(N)=O.C=P → C/C=C/C(=N)OPC: -22.7 ± 0.6
- C=C/C=C/N(C)C.F → C/C=C/C(F)N(C)C: -12.2 ± 0.6
- C/C=C/C(C)=O.C=CC(=C)C → C=C[C@H](C)C[C@H](C=C)C(C)=O: -12.6 ± 0.4
- C=C/C=C\NC(C)=O.[SiH4] → C/C=C\C([SiH3])NC(C)=O: -23.1 ± 0.6
- C=C/C=C/C1CO1.O=CO → O=COC/C=C/CC1CO1: -10.0 ± 0.4
- C=C(C)CO.F → CC(CO)CF: -11.8 ± 0.4
- C/C=C/c1ccco1.[SiH4] → CCC([SiH3])c1ccco1: -24.9 ± 0.6
- C=C(C)c1ccc(N)cc1.S → C=C(C)C1(S)C=CC(N)=CC1: 18.0 ± 0.8
- C#C/C=C\C.c1cc[nH]c1 → C=C=CC(C)c1cc[nH]c1: -22.0 ± 0.7
- C/C=C\c1ccncc1.CS → CSC(C)/C=C1\C=CN=CC1: 7.7 ± 0.8
- C/C=C\C(C)C.C=P → C/C=C\C(C)CCP: -24.1 ± 0.6
- C=C/C=C/C#N.C=COC → C=CC(C=C=N)/C=C\OC: 10.5 ± 0.7
- C=C(C)B(O)O.Oc1ccccc1 → C=C(C)B(O)OC1C=CC(O)=CC1: 20.9 ± 0.9